Calculated reactions (gas phase, electronic energies; reactants and products apart)

reactant: Cl[SiH2:1]Oc1ccccc1.F[B:2](F)[F:3]
product: Cl[SiH:1](Oc1ccccc1)[F:3].F[BH:2]F
bonds: broken Si1-H4, B2-F3; formed Si1-F3, H4-B2
barrier: 24.3 ± 0.9 kcal/mol
reaction energy: -5.2 ± 0.9 kcal/mol

reactant: Cl[SiH2][O:1][c:2]1ccccc1.F[B:3](F)[F:4]
product: F[B:3](F)[O:1][SiH2]Cl.c1cc[c:2]([F:4])cc1
bonds: broken O1-C2, B3-F4; formed O1-B3, C2-F4
barrier: 49.3 ± 0.9 kcal/mol
reaction energy: 5.4 ± 0.9 kcal/mol

* * *

reactant: C[OH:2].Cl[SiH3:1]
product: C[O:2][SiH2:1]Cl.[H:3][H:4]
bonds: broken Si1-H3, O2-H4; formed Si1-O2, H3-H4
barrier: 33.0 ± 0.3 kcal/mol
reaction energy: -22.0 ± 0.3 kcal/mol

reactant: [CH3:3][OH:4].[SiH3:1][Cl:2]
product: [Cl:2][CH3:3].[SiH3:1][OH:4]
bonds: broken Si1-Cl2, C3-O4; formed Si1-O4, Cl2-C3
barrier: 63.1 ± 0.3 kcal/mol
reaction energy: -5.4 ± 0.3 kcal/mol

reactant: O[CH3:3].[SiH3:1][Cl:2]
product: O[CH2:3][SiH3:1].[ClH:2]
bonds: broken Si1-Cl2, C3-H4; formed Si1-C3, Cl2-H4
barrier: 67.1 ± 0.3 kcal/mol
reaction energy: 27.2 ± 0.3 kcal/mol

reactant: Cl[SiH3:1].O[CH3:2]
product: O[CH2:2][SiH2:1]Cl.[H:3][H:4]
bonds: broken Si1-H3, C2-H4; formed Si1-C2, H3-H4
barrier: 70.2 ± 0.3 kcal/mol
reaction energy: 6.5 ± 0.3 kcal/mol

* * *

reactant: Cc1cc[c:1]([SiH2]Cl)[cH:2]c1.[O+](=[O:3])[O-:4]
product: CC1=C[C@@H:2]2[C@:1]([SiH2]Cl)(C=C1)[O:3]O[O:4]2
bonds: formed C1-O3, C2-O4
barrier: 10.6 ± 0.9 kcal/mol
reaction energy: -20.2 ± 0.9 kcal/mol

reactant: Cc1ccc([SiH2]Cl)[cH:1][cH:2]1.[O+](=[O:3])[O-:4]
product: CC1=CC=C([SiH2]Cl)[C@@H:1]2[C@H:2]1[O:4]O[O:3]2
bonds: formed C1-O3, C2-O4
barrier: 11.1 ± 0.9 kcal/mol
reaction energy: -25.2 ± 0.9 kcal/mol

reactant: Cc1ccc([SiH2:1][Cl:2])cc1.[O+](=[O:3])[O-:4]
product: Cc1ccc([SiH2:1][O:4]O[O:3][Cl:2])cc1
bonds: broken Si1-Cl2; formed Si1-O4, Cl2-O3
barrier: 30.9 ± 0.9 kcal/mol
reaction energy: -0.7 ± 0.8 kcal/mol

* * *

reactant: C#C/C(=N\C)C(C#N)([SH:1])[NH:2]C
product: C#C/C(=N\C)C(C#N)([S-:1])[NH2+:2]C
bonds: broken S1-H3; formed N2-H3
barrier: 32.9 ± 0.8 kcal/mol
reaction energy: 10.4 ± 0.8 kcal/mol

reactant: CNC(S)(C#N)/C(C#[CH:1])=N/[CH3:2]
product: CNC(S)(C#N)C(=C=[CH2:1])N=[CH2:2]
bonds: broken C2-H3; formed C1-H3
barrier: 45.7 ± 0.8 kcal/mol
reaction energy: 2.0 ± 0.8 kcal/mol

reactant: C/N=[C:2](\C#[CH:1])[C:3](S)(C#[N:4])NC
product: CN=[C:2]=C=[CH:1][N:4]=C=[C:3](S)NC
bonds: broken C2-C3; formed C1-N4
barrier: 53.2 ± 0.8 kcal/mol
reaction energy: 34.9 ± 0.8 kcal/mol

reactant: C#C/C(=N\[CH3:1])[C:2](S)(NC)[C:3]#[N:4]
product: C#C/C(N=[CH2:1])=[C:2](/S)NC.[C-:3]#[NH+:4]
bonds: broken C1-H5, C2-C3; formed N4-H5
barrier: 61.2 ± 0.8 kcal/mol
reaction energy: 31.2 ± 0.8 kcal/mol

* * *

reactant: CN(C)[SiH2:1][Cl:2].C[BH2:3]
product: CN(C)[SiH3:1].C[BH:3][Cl:2]
bonds: broken Si1-Cl2, B3-H4; formed Si1-H4, Cl2-B3
barrier: 10.8 ± 0.5 kcal/mol
reaction energy: 3.4 ± 0.5 kcal/mol

reactant: CN(C)[SiH2:1][Cl:2].[CH3:3][BH2:4]
product: C[N+](C)=[SiH-:1].[CH4:3].[Cl:2][BH2:4]
bonds: broken Si1-Cl2, Si1-H5, C3-B4; formed Cl2-B4, H5-C3
barrier: 60.0 ± 0.5 kcal/mol
reaction energy: 38.3 ± 0.5 kcal/mol

* * *

reactant: CO/[CH:4]=C\C=[CH2:3].C[C:2]#[C:1][SiH2]Cl
product: CO[CH:4]1C=C[CH2:3][C:2](C)=[C:1]1[SiH2]Cl
bonds: formed C1-C4, C2-C3
barrier: 25.7 ± 0.8 kcal/mol
reaction energy: -46.6 ± 0.8 kcal/mol

reactant: CC#C[SiH2:1]Cl.CO/C=C\[CH:3]=[CH2:2]
product: CC#C[Si@H:1](Cl)[C@@H:3](/C=C\OC)[CH3:2]
bonds: broken Si1-H4; formed Si1-C3, H4-C2
barrier: 45.2 ± 2.1 kcal/mol
reaction energy: -31.1 ± 0.8 kcal/mol